Calculated barriers (gas phase, electronic energies; relative to separate molecules; closed-shell steps only)

O=C(O)C(F)C1CC1
  C=CCC(F)C(=O)O   Ea = 69.0 ± 0.6 kcal/mol
  C/C=C/C(F)C(=O)O   Ea = 69.9 ± 2.1 kcal/mol
  O=C(O)/C=C\CCF   Ea = 73.1 ± 0.6 kcal/mol
  F.O=C(O)C=C1CC1   Ea = 74.0 ± 0.6 kcal/mol  (loss of hydrogen fluoride)
  OC(O)=C(F)C1CC1   Ea = 78.5 ± 0.6 kcal/mol  ([1,3] hydrogen shift)
  FCC1CC1.O=C=O   Ea = 78.6 ± 0.6 kcal/mol  (loss of carbon dioxide)
  O.O=C=C(F)C1CC1   Ea = 83.4 ± 0.6 kcal/mol  (loss of water)
  O=C(F)C(O)C1CC1   Ea = 88.5 ± 0.6 kcal/mol

CC/N=C(\C)CNC
  C=C(C)NCC.C=N   Ea = 57.4 ± 0.6 kcal/mol
  CCN/C(C)=C/NC   Ea = 62.4 ± 0.6 kcal/mol  ([1,3] hydrogen shift)
  C=C.CNCC(C)=N   Ea = 69.2 ± 0.6 kcal/mol  (loss of ethylene)
  C.CC/N=C(\C)C=N   Ea = 86.0 ± 2.1 kcal/mol  (loss of methane)
  CCNC1(C)CNC1   Ea = 95.7 ± 0.6 kcal/mol

C=C=NC(C)C.N=C1CCC1F
  CC(=N/C(C)C)/N=C1/CCC1F   Ea = 43.1 ± 0.8 kcal/mol  (addition)

FC1=C2CCC1CCO2
  C=C.O=C1CCC=C1F   Ea = 16.6 ± 0.6 kcal/mol  (retro-[4+2] cycloaddition)
  O=C1CC[C@H]2CC[C@@]12F   Ea = 37.3 ± 0.6 kcal/mol  ([1,3] shift of a group)

N=C1COCO1.O=C1NCN1O
  NC1(ON2CNC2=O)COCO1   Ea = 23.6 ± 0.8 kcal/mol  (addition)
  N=C(COCO)ON1CNC1=O   Ea = 44.4 ± 0.8 kcal/mol

C=C=C1CC([SiH3])=CC1C
  C=CC1=C(C)C=C([SiH3])C1   Ea = 73.5 ± 0.6 kcal/mol  ([1,3] hydrogen shift)
  C=CC1=CC([SiH3])=CC1C   Ea = 73.5 ± 0.6 kcal/mol  ([1,3] hydrogen shift)

C[C@H]1C=C[C@]1(N)F
  C/C=C/C=C(\N)F   Ea = 36.8 ± 0.5 kcal/mol  (ring opening)
  CC1C=CC1=N.F   Ea = 40.6 ± 0.5 kcal/mol  (loss of hydrogen fluoride)
  C[C@@H]1C(N)=C[C@H]1F   Ea = 46.9 ± 0.5 kcal/mol  ([1,3] shift of a group)
  C=CC(C)C(=N)F   Ea = 71.3 ± 0.5 kcal/mol

C=C1C[C@H](C)[C@H]1Br
  Br.C=C1C=C(C)C1   Ea = 54.2 ± 0.5 kcal/mol  (loss of hydrogen bromide)
  C=C1C[C@H]1[C@H](C)Br   Ea = 62.4 ± 0.5 kcal/mol
  C=C=CBr.C=CC   Ea = 67.5 ± 0.6 kcal/mol  (retro-[2+2] cycloaddition)

Cc1ccc([C@H]2O[C@@H]2C(F)F)cc1
  Cc1ccc(CC(=O)C(F)F)cc1   Ea = 59.2 ± 2.2 kcal/mol
  CC1=CC/C(=C\C(=O)C(F)F)C=C1   Ea = 67.2 ± 0.9 kcal/mol
  Cc1ccc(C(O)C=C(F)F)cc1   Ea = 78.4 ± 0.9 kcal/mol
  Cc1ccc(/C=C(\O)C(F)F)cc1   Ea = 86.5 ± 2.2 kcal/mol
  CC12C=CC(=CC(C(F)F)O1)C=C2   Ea = 86.8 ± 0.9 kcal/mol  ([1,5] shift of a group)

CPC#CC(C)CCCSC
  CSCCCC(C)C1=C=[PH]1C   Ea = 39.6 ± 0.8 kcal/mol  (ring closure (ring of 3))
  CP=C=CC(C)CCCSC   Ea = 67.8 ± 0.8 kcal/mol

C=CC=C.C=CCC1CO1
  C1=CC[C@H](C[C@@H]2CO2)CC1   Ea = 25.7 ± 0.4 kcal/mol  ([4+2] cycloaddition)
  C/C=C\CC/C=C/C1CO1   Ea = 46.2 ± 2.0 kcal/mol  (addition)
  C=C=CC[C@H](C)C[C@@H]1CO1   Ea = 46.5 ± 0.4 kcal/mol  (addition)

C/C(=N\C(N)N)C(C)(C)P
  C=C(/N=C\N)C(C)(C)P.N   Ea = 46.4 ± 0.7 kcal/mol  (loss of ammonia)
  CC(=N)C(C)(C)P.N=CN   Ea = 54.9 ± 0.7 kcal/mol
  C/C(=N\C=N)C(C)(C)P.N   Ea = 55.6 ± 0.7 kcal/mol  (loss of ammonia)
  C.CC(C)(P)[C]N=C(N)N   Ea = 87.0 ± 0.7 kcal/mol  (loss of methane)